Loss of hydrogen: 12 computed examples (gas phase, no zero-point energy; products apart; closed-shell steps only; machine-learned potential, ±0.5 kcal/mol)

barrier, reaction energy in kcal/mol
BrC1CN=NCO1 → BrC1C=NN=CO1.[H][H]: 59, 22
CCCCC[SiH3] → CC1CCC[SiH2]1.[H][H]: 84, 15
C#COPO → C#COP=O.[H][H]: 65, 16
CC(C)(F)C[C@H]1O[C@@H]1O → CC(C)(F)CC(=O)C=O.[H][H]: 65, 11
CCC(C)(C)CN=N → CCC(C)(C)C=[N+]=[N-].[H][H]: 56, 30
OCC1(F)CCC1 → O=CC1(F)CCC1.[H][H]: 95, 28
CNC1=C(O)CC1 → CNC1=CCC1=O.[H][H]: 85, 17
C=C1OCCC1S → C=C1OCCC1=S.[H][H]: 85, 29
CC(C)NCN → CC(C)=NCN.[H][H]: 103, 27
CC1[C@H](O)C[C@H]1O → C[C@H]1C(=O)C[C@H]1O.[H][H]: 90, 21
OC(O)C(P)Br → O=C(O)C(P)Br.[H][H]: 83, 12
C/C=C(\O)S → C=CC(=O)S.[H][H]: 60, 20